[1,3] hydrogen shift: 25 computed examples (gas phase, electronic energies; closed-shell steps only; from a machine-learned potential, ±3 kJ/mol)

(barrier, reaction energy; kJ/mol)
C#Cc1cccnc1S | C#CC1C=CC=NC1=S | 292 | 141
CCCC12OC1=C2N | CCC[C@]12O[C@H]1C2=N | 282 | -58
O=C1C[C@H](Cl)O[C@@]1(O)F | OC1=C[C@H](Cl)O[C@@]1(O)F | 330 | 22
OCC1=NCCC1 | O/C=C1\CCCN1 | 305 | 46
C=CN(CS)C(=C)C(C)N | C=C[NH+](C[S-])C(=C)C(C)N | 163 | 132
COC1C=NPC1 | COC1CN=PC1 | 272 | 1
CNSC/C(O)=C\F | CNSCC(=O)CF | 258 | -39
CS(=O)(=O)c1ccccn1 | C=S(=O)(O)c1ccccn1 | 263 | 188
CC/N=C(\N)N(/C=C\O)CF | CC/N=C(\[NH-])[NH+](/C=C\O)CF | 248 | 148
C=CNC(C)C#CBr | C/C=N/C(C)C#CBr | 271 | -22
CC(=O)Nc1cccnc1OO | C/C(O)=N\c1cccnc1OO | 195 | 48
O=C1CCOC(=O)S1 | O=C1OCC=C(O)S1 | 289 | 68
N#C/C=C(O)\N=C\O | N#C/C=C(/O)NC=O | 153 | -58
CNC1=CCSN=C1Br | C/N=C1/CCSN=C1Br | 264 | 9
CC/C(=C/C=N)ON | CCC(=C=CN)ON | 283 | 72
NC(=O)c1cccnc1C=O | N=C(O)c1cccnc1C=O | 192 | 60
CCCC1(NC)CC1 | CCCC1([NH2+]C)[CH-]C1 | 295 | 279
CS(=O)c1ncccc1Br | [CH2-][S+](O)c1ncccc1Br | 217 | 107
Fc1ncccc1Cc1ccccc1 | FC1N=CC=C/C1=C\c1ccccc1 | 419 | 129
NC(=O)c1ccccn1 | N=C(O)c1ccccn1 | 203 | 48
C=C1CCC(=N)C1 | C=C1CC=C(N)C1 | 307 | 6
CNC1(O)CN1SNC=N | C[NH2+]C1([O-])CN1SNC=N | 182 | 110
C=C1C(C(=O)P)=NCCN1N | C=C1C(C(O)=P)=NCCN1N | 212 | 23
C/C(N)=C/[SiH](C)C#N | CC(=N)C[SiH](C)C#N | 248 | -1
CC1(C)NCC(P)C1=O | CC1(C)NCC(P)=C1O | 315 | 30